Calculated reaction energies (gas phase, no zero-point energy; reactants and products apart; closed-shell steps only)

From FCC1=CCCC1[SiH3]
→ FCC1=CCC=C1.[SiH4]: ΔE = +108 ± 2 kJ/mol
→ C=C1C=CCC1[SiH3].F: ΔE = +30 ± 2 kJ/mol
→ FC[C@@H]1[C@@H]2CC[C@]12[SiH3]: ΔE = +117 ± 2 kJ/mol

---

From CC1OC1(C)C.[C-]#[N+]C(=O)SN
→ CC1/C(=N/C(=O)SN)OC1(C)C: ΔE = -216 ± 4 kJ/mol

---

From C[C@@H]1CCO[C@@H]1O[SiH2]P
→ CC1CCOC1=O.[SiH3]P: ΔE = +121 ± 3 kJ/mol
→ C/C(=C/O[SiH2]P)CCO: ΔE = +70 ± 3 kJ/mol
→ C=C[C@@H](C)[C@H](O)O[SiH2]P: ΔE = +50 ± 3 kJ/mol

---

From CS/C(F)=C/COCN
→ CSC1=CCOCN1.F: ΔE = -33 ± 3 kJ/mol
→ CC(COCN)C(F)=S: ΔE = -49 ± 3 kJ/mol

---

From C[C@@]1(Br)C(=O)CN2CC[C@]21C
→ C=C.CC1=NCC(=O)C1(C)Br: ΔE = +30 ± 3 kJ/mol
→ C=C(O)[C@@](C)(Br)[C@]1(C)CC=N1: ΔE = +67 ± 3 kJ/mol
→ C=C1CCNCC(=O)C1(C)Br: ΔE = -22 ± 3 kJ/mol
→ C[C@@]1(Br)C(=O)CN2CC[C@@H]1C2: ΔE = -74 ± 3 kJ/mol

---

From OCCC1=CCCC1
→ C1CCC2(C1)CCO2: ΔE = +36 ± 1 kJ/mol
→ C=CC1=CCCC1.O: ΔE = +34 ± 1 kJ/mol
→ C1C[C@@H]2CCO[C@H]2C1: ΔE = +12 ± 1 kJ/mol
→ C=O.CC1=CCCC1: ΔE = +77 ± 1 kJ/mol